Calculated reaction energies (gas phase, electronic energies; products apart; from a machine-learned potential, ±0.6 kcal/mol)

# CC1=NC(=O)N=C=CC1

| product | reaction energy (kcal/mol) |
|---|---|
| C[C@]1(N=C=O)C[C@@H]1C#N | -32.5 |
| CC1=CC=C=NC(O)=N1 | -3.2 |
| C#C/N=C1/N=C(C)CO1 | 2.1 |
| CC1=NC(O)=NC#CC1 | 26.4 |

# C[Si@H](OPO)[C@H](Cl)CO

| product | reaction energy (kcal/mol) |
|---|---|
| C=CCl.C[SiH](O)OPO | -11.0 |
| C[SiH](CC=O)OPO.Cl | 1.7 |
| C[Si@H](O)[C@H](Cl)CO.O=P | 41.6 |
| C[SiH](/C=C/O)OPO.Cl | 12.9 |
| C[Si](Cl)(CCO)OPO | -40.1 |
| C[SiH](/C=C\O)OPO.Cl | 11.1 |
| C=C(Cl)[SiH](C)OPO.O | 12.1 |
| C[SiH](OP[O-])[Cl+]CCO | 38.1 |